Loss of methanol, calculated barrier (gas phase, no zero-point energy; closed-shell steps only)

(barrier; eV)
CONC(C)C=S → CC(=N)C=S.CO: 2.27 ± 0.02
COC1(CN)C=C(Cl)CNC1 → CO.N/C=C1\C=C(Cl)CNC1: 2.92 ± 0.03
O=C(CBr)C(O)CO → CO.O=CC(=O)CBr: 4.65 ± 0.02
CON(CN)C(C)Cl → CC(Cl)/N=C\N.CO: 2.80 ± 0.09
CO[C@]1(NN)OC[C@H]1O → CO.N/N=C1/OCC1O: 2.73 ± 0.03
CO[C@H](C)[C@](N)(CN)OC → CO.COC(C)C(=N)CN: 2.54 ± 0.03
CCCC(Br)(CO)OC → CC/C=C(/Br)CO.CO: 3.35 ± 0.03
CO[C@]1(S)CCN(O)[C@H]1C → CC1C(=S)CCN1O.CO: 1.74 ± 0.03
CCCC(Br)(CO)OC → CC/C=C(\Br)CO.CO: 3.33 ± 0.03
COCN(OC)C(C)Cl → CO.CO/C=N\C(C)Cl: 2.61 ± 0.03
CCC[C@H](N)[C@@H](CC)CO → CC/C=C(\N)CCC.CO: 3.82 ± 0.09
CON(CN)C(C)Cl → CC(Cl)/N=C/N.CO: 2.51 ± 0.09